Lowest calculated barriers found (gas phase, no zero-point energy; products apart; closed-shell steps only)

Reactant: CC(C)C(=O)C(=O)C#CBr
Product: CC1C/C(=C/Br)C(=O)C1=O
Barrier: 69.4 ± 2.1 kcal/mol
Reaction energy: -35.2 ± 0.7 kcal/mol

Reactant: CC(C)C(=O)C(=O)C#CBr
Product: CC(C)=C(O)C(=O)C#CBr
Barrier: 74.3 ± 0.7 kcal/mol
Reaction energy: 1.6 ± 0.7 kcal/mol

Reactant: CC(C)C(=O)C(=O)C#CBr
Product: CC(C)C(Br)=C=C=O.[C-]#[O+]
Barrier: 78.9 ± 0.7 kcal/mol
Reaction energy: -9.0 ± 0.7 kcal/mol

Reactant: C=CC(C)=C=CNC=O
Product: C/C=C(/C)C#CNC=O
Barrier: 48.5 ± 0.7 kcal/mol
Reaction energy: 3.5 ± 0.6 kcal/mol

Reactant: C=CC(C)=C=CNC=O
Product: CC1=C(/C=N/C=O)C1C
Barrier: 58.6 ± 0.6 kcal/mol
Reaction energy: 23.2 ± 0.6 kcal/mol

Reactant: C=CC(C)=C=CNC=O
Product: CC1=CCC2NC=C1O2
Barrier: 59.8 ± 0.6 kcal/mol
Reaction energy: 24.0 ± 0.7 kcal/mol

Reactant: C=CC(C)=C=CNC=O
Product: C=C/C(C)=C\C=N\C=O
Barrier: 62.7 ± 0.6 kcal/mol
Reaction energy: -7.6 ± 0.6 kcal/mol

Reactant: C=CC(C)=C=CNC=O
Product: C=CC(C)=C=CN=C=O.[H][H]
Barrier: 85.9 ± 0.6 kcal/mol
Reaction energy: 27.9 ± 0.6 kcal/mol

Reactant: CCCC(=O)C(N)(CC)[SiH2]O
Product: CC.CCCC(=O)C(=N)[SiH2]O
Barrier: 103.5 ± 0.8 kcal/mol
Reaction energy: 19.1 ± 0.8 kcal/mol